Computed reactions, easiest found (gas phase, no zero-point energy; closed-shell steps only; machine-learned potential)

NN[C@H]1C[C@@H]1N

| product | barrier (kcal/mol) | reaction energy (kcal/mol) | kind |
|---|---|---|---|
| N=CCC(N)N | 56.1 ± 2.0 | -36.4 ± 0.4 |  |
| CC(N)/C=N/N | 59.0 ± 2.1 | -19.8 ± 0.4 |  |
| CC(C=N)NN | 87.9 ± 0.4 | -12.8 ± 0.4 |  |